Calculated reaction energies (electronic energies, gas phase; relative to the pair in contact; products in contact; machine-learned potential, ±0.5 kcal/mol)

C#CCC(=O)O.[Cl-]

| product | reaction energy (kcal/mol) |
|---|---|
| C#CC=C(O)O.[Cl-] | 1.6 |
| [O-]C1(O)C=C(Cl)C1 | 35.8 |
| O=C(O)CCl.[C-]#C | 55.4 |